Calculated barriers (gas phase, no zero-point energy; relative to separate molecules; ±3 kJ/mol)

reactant: O=[C:3]=[CH:4]P1OS1.OC(F)C(=[O:1])[OH:2]
product: O=[C:3]([O:1]C(C(O)F)=[O:2])[CH2:4]P1OS1
bonds: broken O2–H5; formed O1–C3, H5–C4
barrier: 69 kJ/mol


reactant: C/C=N/C[N:1](C)C(CN)[SH:2]
product: C/C=N/C[NH+:1](C)C(CN)[S-:2]
bonds: broken S2–H3; formed N1–H3
barrier: 131 kJ/mol


reactant: CC(=C=C=[CH:2][SiH3])[NH2:1]
product: CC(C#C[CH2:2][SiH3])=[NH:1]
bonds: broken N1–H3; formed C2–H3
barrier: 195 kJ/mol

reactant: CC([NH2:1])=[C:2]=C=C[SiH3]
product: CC(=[NH:1])[CH:2]=C=C[SiH3]
bonds: broken N1–H3; formed C2–H3
barrier: 201 kJ/mol